Calculated barriers (gas phase, no zero-point energy; relative to separate molecules; closed-shell steps only)

Reactions of CBNC1=CC1.CN1N/C1=N/F
* CB(NC1=CC1)N(F)C1NN1C, Ea = 19.3 ± 0.8 kcal/mol  (addition)
* CBNC1(N(F)C2NN2C)C=C1, Ea = 37.3 ± 0.8 kcal/mol  (addition)


Reactions of C=C=NB=O.SC1=NC12CO2
* C/C(=N/B=O)N1C(=S)C12CO2, Ea = 13.4 ± 0.8 kcal/mol  (addition)


Reactions of C/C(O)=C\N.O=CC(=S)N=O
* CC(=O)[C@@H](N)[C@@H](O)C(=S)N=O, Ea = 3.3 ± 2.1 kcal/mol  (addition)


Reactions of OCC(CO)=C1NCN1
* C=C(CO)C1=NCN1.O, Ea = 36.4 ± 0.6 kcal/mol  (loss of water)
* C=[NH+]C([NH-])=C(CO)CO, Ea = 45.4 ± 0.6 kcal/mol  (ring opening)
* OCC(CO)C1=NCN1, Ea = 58.5 ± 0.6 kcal/mol
* OCC(CO)C1=[NH+][CH-]N1, Ea = 85.2 ± 0.7 kcal/mol  ([1,4] hydrogen shift)


Reactions of CC(=N)C(C)=O.CC(=N)SN=O
* CC(=N)C(C)(O)/N=C(/C)SN=O, Ea = 35.4 ± 0.8 kcal/mol  (addition)
* CC(=O)C(C)(N)/N=C(/C)SN=O, Ea = 38.5 ± 0.8 kcal/mol  (addition)
* C=C(NC(C)(O)C(C)=N)SN=O, Ea = 38.9 ± 0.8 kcal/mol  (addition)


Reactions of NC1=C(F)CC[SiH2]C1
* [NH3+]C1=C(F)CC[SiH2][CH-]1, Ea = 71.1 ± 0.6 kcal/mol  ([1,3] hydrogen shift)
* F.N=C=C1CC[SiH2]C1, Ea = 72.7 ± 0.6 kcal/mol  (loss of hydrogen fluoride)
* C=C(N)/C(F)=C\C[SiH3], Ea = 75.8 ± 0.6 kcal/mol
* F.NC1=C=CC[SiH2]C1, Ea = 76.2 ± 0.6 kcal/mol  (loss of hydrogen fluoride)
* N[C@@]12C[SiH2][C@@H]1C[C@@H]2F, Ea = 76.7 ± 0.6 kcal/mol
* CC(=N)C1(F)CC[SiH2]1, Ea = 102.9 ± 0.7 kcal/mol
* C[SiH2]CCC(F)=C=N, Ea = 117.4 ± 0.6 kcal/mol


Reactions of C=C(/C(Cl)=N\O)C(C)(C)OF
* C/C(=C(/Cl)N=O)C(C)(C)OF, Ea = 39.1 ± 0.8 kcal/mol  ([1,5] hydrogen shift)


Reactions of C/C=C/SCO.CC(N)/C=C\O
* C=O.CC(N)/C=C\O.CCC=S, Ea = 45.1 ± 0.9 kcal/mol  (loss of formaldehyde)


Reactions of C[C@@H]1C[C@H]1N(C)C=S
* C=CCCN(C)C=S, Ea = 66.5 ± 0.6 kcal/mol
* CC(C)=CN(C)C=S, Ea = 69.3 ± 2.1 kcal/mol
* C/N=C\CC(C)C=S, Ea = 75.2 ± 0.6 kcal/mol
* C=N[C@@H]1C[C@H]1C.C=S, Ea = 87.1 ± 0.6 kcal/mol


Reactions of C=C1C[C@@H](N)O[C@]1(O)F
* C=C1CC(N)OC1=O.F, Ea = 29.0 ± 0.6 kcal/mol  (loss of hydrogen fluoride)
* C=C(C[C]N)C(=O)O.F, Ea = 37.0 ± 0.6 kcal/mol  (loss of hydrogen fluoride)
* C=C(CC=N)C(=O)F.O, Ea = 41.0 ± 0.6 kcal/mol  (loss of water)
* C=C(CC(N)O)C(=O)F, Ea = 43.5 ± 0.6 kcal/mol
* C=C(C)C(O)(F)OC=N, Ea = 61.7 ± 0.6 kcal/mol


Reactions of NCCN=O.O=[NH+][O-]
* NC/C=N\O.O=NO, Ea = 7.7 ± 0.6 kcal/mol
* C=N.C=NO.O=NO, Ea = 10.9 ± 0.6 kcal/mol
* NCCN[O-].O=[N+]=O, Ea = 14.2 ± 0.6 kcal/mol  (hydrogen transfer between molecules)
* C1CNON1.O=NO, Ea = 17.7 ± 0.6 kcal/mol


Reactions of CCC(N)(N)C(C)(C)NO
* CCC(=N)C(C)(C)NO.N, Ea = 55.9 ± 0.7 kcal/mol  (loss of ammonia)